Calculated barriers (electronic energies, gas phase; relative to separate molecules; machine-learned potential, ±2 kJ/mol)

{"reactant": "CCC(=O)F.CS", "reactions_kj_mol": [{"product": "CCC(=O)SC.F", "barrier": 143}, {"product": "CCC(O)(F)SC", "barrier": 168, "type": "addition"}, {"product": "CCC(=O)CS.F", "barrier": 288}]}